Isomers, calculated energies in kcal/mol (electronic energies, gas phase; best shapes found; ±0.4 kcal/mol)

C[C@]12O[C@@]1(N)CCC2=O < CCc1[nH+]c([O-])c(C)o1 < CC1=C(O)NC2(CC2)O1 < CC(=C=O)OC1(N)CC1
0.0, 3.7, 29.4, 42.0

---

CC(C)=C(C)C(=O)C=O < C=C(C)/C=C(\C=O)OC < COC(=C=C(C)C)C=O < C=C(C)C1=C(OC)C1O < CO/C(=C/O)C1=C(C)C1
0.0, 19.3, 27.3, 52.3, 53.5